Computed reactions and their energies (gas phase, no zero-point energy; reactants and products apart; closed-shell steps only; machine-learned potential, ±0.7 kcal/mol)

CP(C)/N=C(\F)CO

| product | reaction energy (kcal/mol) | kind |
|---|---|---|
| C=PC.N=C(F)CO | 35 |  |
| CP(C)N/C(F)=C/O | 10 | [1,3] hydrogen shift |

N[C@@H]1C[C@](O)(F)[C@H]1S

| product | reaction energy (kcal/mol) | kind |
|---|---|---|
| F.N[C@@H]1CC(=O)[C@H]1S | 12 | loss of hydrogen fluoride |
| F.N[C@@H]1C=C(O)[C@H]1S | 25 | loss of hydrogen fluoride |
| N=CCC(O)(F)CS | -8 |  |
| N.OC1(F)CC=C1S | 22 | loss of ammonia |
| C[C@@H](N)[C@H](S)C(=O)F | -18 |  |
| N[C@@H]1C=C(F)[C@H]1S.O | 29 | loss of water |

FC1=CCC1.Oc1ccccc1

| product | reaction energy (kcal/mol) | kind |
|---|---|---|
| O=C1C=CC=CC1C1(F)CCC1 | -11 | addition |
| O[C@]12C=C[C@H](C=C1)[C@@]1(F)CC[C@@H]21 | -4 | [4+2] cycloaddition |
| OC1=C[C@@H]2C=C[C@H]1[C@]1(F)CC[C@H]21 | -6 | [4+2] cycloaddition |
| O=C1C=CC=C[C@@H]1[C@@H]1CC[C@H]1F | -11 | addition |
| OC1=CC=C[C@@H]([C@H]2CC=C2F)C1 | 7 | addition |
| O[C@@]1([C@@]2(F)C=CC2)C=CC=CC1 | 10 | addition |
| F[C@@H]1CC[C@H]1Oc1ccccc1 | -21 | addition |
| OC1=C[C@@H]([C@@H]2CC=C2F)C=CC1 | 8 | addition |